Easiest reactions found, calculated (electronic energies, gas phase; reactants and products apart; machine-learned potential, ±0.5 kcal/mol)

{"reactant": "NC1CN1.O=CO", "reactions_kcal_mol": [{"product": "NC1CN1C(O)O", "barrier": 35.2, "reaction_energy": -2.8, "type": "addition"}, {"product": "OC(O)NC1CN1", "barrier": 36.1, "reaction_energy": -1.9, "type": "addition"}, {"product": "NC1CN1C=O.O", "barrier": 40.2, "reaction_energy": 1.2}, {"product": "NC(CO)NC=O", "barrier": 61.2, "reaction_energy": -32.8}]}

* * *

{"reactant": "C[C@@H]1S[C@H]1O.OCNF", "reactions_kcal_mol": [{"product": "CC(C=O)SNCO.F", "barrier": 16.0, "reaction_energy": -48.4}]}